Easiest reactions found, calculated (gas phase, electronic energies; products apart; closed-shell steps only)

CS(=O)(=O)c1ccc(B(O)O)[nH]1
* CS(=O)(=O)C1=CCC(B([O-])O)=[NH+]1, ΔE 208 ± 4 kJ/mol, barrier 267 ± 4 kJ/mol  ([1,4] hydrogen shift)
* C=S(=O)(O)c1ccc(B(O)O)[nH]1, ΔE 202 ± 4 kJ/mol, barrier 268 ± 4 kJ/mol  ([1,3] hydrogen shift)

Brc1ccc[nH]1
* BrC1=NCC=C1, ΔE 46 ± 2 kJ/mol, barrier 201 ± 2 kJ/mol  ([1,5] hydrogen shift)
* BrC1C=CC=N1, ΔE 60 ± 2 kJ/mol, barrier 215 ± 2 kJ/mol  ([1,5] hydrogen shift)

CC(=O)Nc1ccc(N)[nH]1
* CC(=O)NC1C=CC(N)=N1, ΔE 25 ± 3 kJ/mol, barrier 210 ± 3 kJ/mol  ([1,5] hydrogen shift)
* CC(=O)Nc1cc[c-]([NH3+])n1, ΔE 148 ± 3 kJ/mol, barrier 229 ± 3 kJ/mol  ([1,3] hydrogen shift)
* CC(=O)/N=C1/CC=C(N)N1, ΔE 26 ± 3 kJ/mol, barrier 297 ± 3 kJ/mol  ([1,3] hydrogen shift)
* CC([O-])/N=C1\C=CC(=[NH2+])N1, ΔE 278 ± 3 kJ/mol, barrier 302 ± 3 kJ/mol  ([1,2] hydrogen shift)
* C/C([O-])=N/C1=CC=C(N)[NH2+]1, ΔE 207 ± 3 kJ/mol, barrier 308 ± 3 kJ/mol  ([1,3] hydrogen shift)
* CC(=O)NC1=CC=C([NH-])[NH2+]1, ΔE 201 ± 3 kJ/mol, barrier 326 ± 3 kJ/mol  ([1,3] hydrogen shift)
* C.Nc1ccc(N=C=O)[nH]1, ΔE 72 ± 3 kJ/mol, barrier 362 ± 3 kJ/mol  (loss of methane)

COC(=O)c1ccc(O)[nH]1
* COC(=O)C1C=CC(O)=N1, ΔE 49 ± 3 kJ/mol, barrier 211 ± 3 kJ/mol  ([1,5] hydrogen shift)
* COC(=O)C1=NC(O)C=C1, ΔE 102 ± 3 kJ/mol, barrier 241 ± 3 kJ/mol  ([1,5] hydrogen shift)
* CO/C([O-])=C1\C=CC(=O)[NH2+]1, ΔE 104 ± 3 kJ/mol, barrier 274 ± 3 kJ/mol  ([1,3] hydrogen shift)
* CO/C([O-])=C1/C=CC(=O)[NH2+]1, ΔE 110 ± 3 kJ/mol, barrier 278 ± 3 kJ/mol  ([1,3] hydrogen shift)
* COC(=O)C1=CCC(=O)N1, ΔE -13 ± 3 kJ/mol, barrier 281 ± 3 kJ/mol  ([1,3] hydrogen shift)
* CO/C([O-])=C1\C=CC([OH2+])=N1, ΔE 275 ± 3 kJ/mol, barrier 303 ± 3 kJ/mol  ([1,3] hydrogen shift)